Calculated start, saddle point and product (gas phase, no zero-point energy; ±0.5 kcal/mol)

CC=C=CC(N)N → CC=C=CC=N.N (loss of ammonia)

Reactant (Å):
C -2.890 0.646 -1.130
C -2.179 0.213 0.120
C -0.902 0.392 0.339
C 0.380 0.556 0.532
C 1.415 -0.466 0.142
N 1.969 -1.029 1.379
N 2.444 0.168 -0.659
H -3.720 1.311 -0.889
H -3.304 -0.217 -1.652
H -2.211 1.165 -1.802
H -2.768 -0.281 0.887
H 0.754 1.450 1.021
H 0.936 -1.219 -0.491
H 2.598 -1.792 1.160
H 1.223 -1.409 1.950
H 2.984 0.785 -0.064
H 3.087 -0.530 -1.012

Transition state (Å), 56.5 kcal/mol above it:
C -2.957 0.298 -1.190
C -2.206 -0.021 0.073
C -0.960 0.317 0.286
C 0.295 0.659 0.436
C 1.446 -0.190 -0.023
N 2.160 -0.760 1.285
N 2.541 0.556 -0.510
H -3.830 0.912 -0.971
H -3.311 -0.615 -1.668
H -2.321 0.833 -1.891
H -2.739 -0.554 0.852
H 0.568 1.626 0.847
H 1.087 -1.046 -0.598
H 2.417 -1.737 1.200
H 1.705 -0.588 2.178
H 2.965 -0.037 0.834
H 2.957 0.089 -1.308

Product (Å), at 5.3 kcal/mol:
C -3.329 0.447 -0.961
C -2.294 -0.230 -0.108
C -1.023 0.069 -0.109
C 0.262 0.348 -0.123
C 1.191 -0.335 -1.021
N 2.905 -0.459 2.258
N 2.440 -0.079 -0.975
H -4.098 0.900 -0.336
H -3.820 -0.278 -1.610
H -2.882 1.221 -1.579
H -2.629 -1.015 0.562
H 0.679 1.101 0.535
H 0.747 -1.056 -1.709
H 3.654 -0.036 2.789
H 2.045 -0.041 2.585
H 3.022 -0.175 1.292
H 2.944 -0.636 -1.660

Changing bonds at start, saddle and product (Å; atoms numbered as listed): C5-N6 1.47, 1.60, 3.70; N7-H16 1.01, 1.53, 2.34; N6-H16 2.53, 1.17, 1.01